Computed reactions, easiest found (gas phase, electronic energies; products apart; closed-shell steps only; from a machine-learned potential)

BC(C#CC(=N)C(C)C)CCl
  BC(=C=C=C(N)C(C)C)CCl   ΔE = -2.2 ± 0.8 kcal/mol   activation energy 66.3 ± 0.8 kcal/mol
  BC(C#CC#N)CCl.CCC   ΔE = 11.3 ± 0.8 kcal/mol   activation energy 109.3 ± 2.1 kcal/mol

CC1CCC=C1C#C/N=C\O
  CC1CCC=C1C=C=NC=O   ΔE = -8.2 ± 0.8 kcal/mol   activation energy 25.7 ± 0.8 kcal/mol
  C=C[C@]1(C#C/N=C\O)C[C@@H]1C   ΔE = 27.2 ± 0.8 kcal/mol   activation energy 73.6 ± 2.1 kcal/mol
  O=C/N=C1\C=C2CCCC2C1   ΔE = -34.1 ± 0.8 kcal/mol   activation energy 112.4 ± 0.8 kcal/mol

N#CC1(F)NC1=O
  N#CC(=N)F.[C-]#[O+]   ΔE = -24.3 ± 0.5 kcal/mol   activation energy 31.0 ± 0.5 kcal/mol
  N#CC1(F)N=C1O   ΔE = 2.7 ± 0.5 kcal/mol   activation energy 71.6 ± 0.5 kcal/mol
  N=C=C(F)N=C=O   ΔE = -6.4 ± 0.5 kcal/mol   activation energy 76.3 ± 0.5 kcal/mol

CCC(Cl)CC/C=C\Cl
  CC/C=C\C/C=C\Cl.Cl   ΔE = 21.6 ± 0.6 kcal/mol   activation energy 56.1 ± 0.6 kcal/mol
  C/C=C\CC/C=C\Cl.Cl   ΔE = 20.9 ± 0.6 kcal/mol   activation energy 56.1 ± 0.6 kcal/mol
  C/C=C/CC/C=C\Cl.Cl   ΔE = 19.8 ± 0.6 kcal/mol   activation energy 56.9 ± 0.6 kcal/mol
  C=C(Cl)CC.C=CCCl   ΔE = 25.8 ± 0.6 kcal/mol   activation energy 61.7 ± 0.6 kcal/mol
  CCC(CCl)C/C=C\Cl   ΔE = 2.1 ± 0.6 kcal/mol   activation energy 74.0 ± 0.6 kcal/mol
  Cl[C@H]1CCC[C@H](Cl)CC1   ΔE = -16.7 ± 0.6 kcal/mol   activation energy 89.7 ± 0.6 kcal/mol
  CC[C@]1(Cl)CCC[C@@H]1Cl   ΔE = -19.1 ± 0.6 kcal/mol   activation energy 99.8 ± 0.7 kcal/mol
  CC[C@]1(Cl)CCC[C@H]1Cl   ΔE = -17.6 ± 0.6 kcal/mol   activation energy 104.2 ± 0.7 kcal/mol

C#CC1(C(C)=N)NO1
  C#C/C(=[NH+]\[O-])C(C)=N   ΔE = -16.7 ± 0.6 kcal/mol   activation energy 43.6 ± 2.1 kcal/mol
  CC(=N)C1=C=CON1   ΔE = -7.4 ± 0.6 kcal/mol   activation energy 65.6 ± 0.6 kcal/mol
  C=C=C1NO1.C=C=N   ΔE = 44.4 ± 0.6 kcal/mol   activation energy 75.1 ± 0.6 kcal/mol

CC=C=C=C(C)SC
  C=S.CC#C/C=C\C   ΔE = 20.2 ± 0.6 kcal/mol   activation energy 41.4 ± 0.6 kcal/mol
  C=C(C#CCC)SC   ΔE = -3.9 ± 0.6 kcal/mol   activation energy 61.6 ± 0.6 kcal/mol
  CC=C=C(C)C(C)=S   ΔE = -14.2 ± 0.6 kcal/mol   activation energy 71.1 ± 0.6 kcal/mol

C=CC(CN)C(=O)CC
  C=C/C=C(/O)CC.C=N   ΔE = 28.4 ± 0.6 kcal/mol   activation energy 40.6 ± 0.6 kcal/mol
  C/C=C/C(=O)CC.C=N   ΔE = 17.5 ± 0.6 kcal/mol   activation energy 47.9 ± 0.7 kcal/mol
  C=C[C@H]1CN[C@@]1(O)CC   ΔE = 12.1 ± 0.6 kcal/mol   activation energy 50.8 ± 0.7 kcal/mol
  C[C@@H]1[C@@H](C)C(=O)[C@H]1CN   ΔE = -2.8 ± 0.6 kcal/mol   activation energy 62.9 ± 2.1 kcal/mol
  C=C/C(CN)=C(\O)CC   ΔE = 7.1 ± 0.6 kcal/mol   activation energy 68.7 ± 0.6 kcal/mol
  CCC(=O)[C@H]1CN[C@@H]1C   ΔE = 4.0 ± 0.6 kcal/mol   activation energy 70.9 ± 0.6 kcal/mol
  C=CCC(=O)CC.C=N   ΔE = 22.0 ± 0.6 kcal/mol   activation energy 97.2 ± 0.6 kcal/mol

CC(=S)[C@@]1(C)[C@H]2C[C@H]21
  C=C/C=C(\C)C(C)=S   ΔE = -31.1 ± 0.6 kcal/mol   activation energy 40.6 ± 0.6 kcal/mol